Isomers by computed energy, kJ/mol (gas phase, no zero-point energy; best shapes found; from a machine-learned potential, ±3 kJ/mol)

isomer,energy
C=C/C=N/NC,0
C=C[CH-]/[NH+]=N/C,85
C=C=CNNC,109

isomer,energy
C=CC(=C)/C(C)=N/C,0
C/N=C(\C)C1=CCC1,19
CN/C(C)=C1/C=CC1,46

isomer,energy
C[C@H]1C=C[C@]2(C)CCSB12,0
CB1/C=C\C=C(\C)CCS1,26
C[B-]12C3C=CC1(C)CC[S+]32,49
C[B-]12C3C4CC1(C)CC4[S+]32,56
C/C=C(C)\C=C/C1SB1C,111
C=C1C=CC(BC)SCC1,170

isomer,energy
CCCC1=[NH+][BH-](C)CC1,0
CCCC1(N)CBCC1,68
CCBCC(=N)CCC,105
C=BCC(C)(N)CCC,178
BCC(N)(C=C)CCC,186
CCCC1([NH3+])C[BH-]2CC21,292